Calculated barriers (gas phase, no zero-point energy; relative to separate molecules; closed-shell steps only)

Reactions of CCC/C=C(\N)S
1. CCC/C=C(\[NH3+])[S-]; barrier 34.5 ± 0.5 kcal/mol


Reactions of C[SiH2]C#N.NCCCCP
1. C[SiH](C#N)NCCCCP.[H][H]; barrier 39.6 ± 0.7 kcal/mol


Reactions of CC#CN(CO)OC(=O)SC
1. CSC(=O)OC(C)=C=NCO; barrier 26.8 ± 0.8 kcal/mol
2. CC#C/N=C/O.CSC(=O)O; barrier 36.7 ± 0.8 kcal/mol


Reactions of CO[C@]1(C)P[C@@H]1O
1. COC(C)(P)C=O; barrier 49.8 ± 2.1 kcal/mol
2. C[OH+]C(C)=[PH]=C[O-]; barrier 64.7 ± 0.5 kcal/mol


Reactions of C/C(Br)=C/C(N)O
1. C/C(Br)=C/C=O.N; barrier 40.8 ± 0.5 kcal/mol
2. C/C(Br)=C/C=N.O; barrier 52.0 ± 0.5 kcal/mol
3. CC(O)(Br)/C=C/N; barrier 59.7 ± 0.5 kcal/mol
4. Br.C=C=CC(N)O; barrier 60.9 ± 0.5 kcal/mol
5. CC(Br)=C=CN.O; barrier 63.8 ± 0.5 kcal/mol
6. C=C(C)Br.NC=O; barrier 67.1 ± 0.5 kcal/mol
7. C/C=C(/O)C(N)Br; barrier 71.5 ± 0.5 kcal/mol
8. C[C@H](Br)[C@@H]1O[C@H]1N; barrier 75.2 ± 0.5 kcal/mol


Reactions of NC[C@H]1C2=C(O)N[C@H]21
1. N=C(O)C1=CC1CN; barrier 21.9 ± 0.6 kcal/mol
2. N=CC(C#CO)CN; barrier 22.9 ± 0.6 kcal/mol
3. NC[C@@H]1[C@@H]2NC(=O)[C@H]12; barrier 26.8 ± 0.6 kcal/mol


Reactions of BC1=COC1.C#C[C@H]1O[C@H]1C
1. C[C@@H]1O[C@@H]1/C=C/BC1=COC1; barrier 6.6 ± 0.8 kcal/mol
2. B[C@@]12C=C=CO[C@@H](C)[C@@H]1OC2; barrier 47.1 ± 0.8 kcal/mol


Reactions of [N-]=[N+]=N[SiH3-]C1CS1
1. [N-]=[N+]=N[SiH3-]CC=S; barrier 33.1 ± 0.5 kcal/mol
2. C=CS[SiH3-]N=[N+]=[N-]; barrier 45.8 ± 2.1 kcal/mol
3. N#N.N=[SiH2-]C1CS1; barrier 49.4 ± 0.6 kcal/mol


Reactions of C=C1NOCO1.CC1=CC(F)C1
1. C[C@H]1C[C@H](F)[C@@H]1CC1=NOCO1; barrier 22.7 ± 0.9 kcal/mol
2. C[C@@]1(CC2=NOCO2)C[C@@H](F)C1; barrier 23.0 ± 0.8 kcal/mol
3. C=C1C[C@H](F)[C@@H]1[C@@]1(C)NOCO1; barrier 42.6 ± 0.9 kcal/mol


Reactions of CCCN(C)C(=O)C#N
1. CCC/N=C(\C#N)OC; barrier 72.7 ± 0.6 kcal/mol
2. C=CC.CNC(=O)C#N; barrier 83.8 ± 0.7 kcal/mol
3. CCC1[NH+]=C=C([O-])N1C; barrier 86.0 ± 0.7 kcal/mol
4. CN1CCCC1(O)C#N; barrier 86.3 ± 0.6 kcal/mol
5. CC1CN(C)C(=O)C1=N; barrier 91.0 ± 0.7 kcal/mol


Reactions of NCCOC(=O)C1=CCC=N1
1. NCCOC(=O)C1=NCC=C1; barrier 27.1 ± 0.8 kcal/mol
2. NCCOC(=O)C1=NC=CC1; barrier 29.3 ± 0.8 kcal/mol
3. C=CN.O=C(O)C1=CCC=N1; barrier 57.7 ± 0.8 kcal/mol
4. C1=CN=CC1.O=C1NCCO1; barrier 81.4 ± 0.8 kcal/mol


Reactions of CC(N)/C=C(/O)C=O
1. C[C@H]1C=C(O)[C@H](O)N1; barrier 33.7 ± 0.6 kcal/mol
2. C/C(N)=C\C(O)=C/O; barrier 41.0 ± 0.6 kcal/mol
3. C[C@H]1C=C(O)[C@@H](O)N1; barrier 59.2 ± 0.6 kcal/mol
4. C/C=C\C(=O)C=O.N; barrier 62.9 ± 0.6 kcal/mol
5. CC(/C=C/O)NC=O; barrier 71.2 ± 0.6 kcal/mol
6. C=C(O)C=O.CC=N; barrier 93.8 ± 0.6 kcal/mol